Calculated reactions (gas phase, electronic energies; relative to the pair in contact; closed-shell steps only; machine-learned potential)

reactant: C1=CC([CH:1]2C[CH2:2]2)CC1.[Br-:3]
product: C1=CC([CH-:1]C[CH2:2][Br:3])CC1
bonds: broken C1-C2; formed C2-Br3
barrier: 3.64 ± 0.09 eV

---

reactant: C[O-:2].N#CC1C=[CH:1]CC1
product: C[OH:2].N#CC1C=[C-:1]CC1
bonds: broken C1-H3; formed H3-O2
barrier: 0.20 ± 0.03 eV

reactant: C[O-:2].N#CC1CCC=[CH:1]1
product: C[OH:2].N#CC1CCC=[C-:1]1
bonds: broken C1-H3; formed H3-O2
barrier: 0.22 ± 0.03 eV